Computed reactions, easiest found (gas phase, no zero-point energy; from a machine-learned potential)

Start: O=C([O-])C1=[NH+]CN=N1

| product | reaction energy (kJ/mol) | barrier (kJ/mol) |
|---|---|---|
| O=C(O)C1=NCN=N1 | -125 ± 2 | 8 ± 2 |
| O=C(O)c1nnc[nH]1 | -250 ± 2 | 154 ± 2 |

Start: CC1(N)COC=C1O

| product | reaction energy (kJ/mol) | barrier (kJ/mol) |
|---|---|---|
| C[C@]1(N)C[C@]1(O)C=O | 12 ± 2 | 229 ± 9 |
| CC1(N)COCC1=O | -45 ± 2 | 293 ± 2 |
| [CH2-]C1([NH3+])COC=C1O | 279 ± 2 | 300 ± 2 |
| C[C@]12COC[C@@]1(O)N2 | 47 ± 2 | 341 ± 2 |
| CC(N)COC=C=O | 94 ± 2 | 369 ± 2 |
| C=C(O)C(C)(N)C=O | -27 ± 2 | 404 ± 9 |
| CO/C=C(/O)C(C)=N | 55 ± 2 | 427 ± 2 |